Computed barriers and reaction energies (electronic energies, gas phase)

reactant: COC(=O)CC(=[S:1])[CH:2]1[CH2:3][CH2:4]1
product: COC(=O)C/C([SH:1])=[CH:2]/[CH:4]=[CH2:3]
bonds: broken C2–C3, C4–H5; formed S1–H5
barrier: 2.06 ± 0.09 eV
reaction energy: -0.25 ± 0.03 eV

reactant: COC(=O)[CH2:1]C(C1CC1)=[S:2]
product: COC(=O)/[CH:1]=C(\C1CC1)[SH:2]
bonds: broken C1–H3; formed S2–H3
barrier: 2.26 ± 0.03 eV
reaction energy: 0.10 ± 0.03 eV

reactant: COC(=O)CC(=S)[CH:1]1[CH2:2][CH2:3]1
product: COC(=O)CC(=S)/[CH:1]=[CH:3]/[CH3:2]
bonds: broken C1–C2, C3–H4; formed C2–H4
barrier: 2.49 ± 0.09 eV
reaction energy: -0.39 ± 0.03 eV

reactant: COC(=O)[CH2:1]C(C1CC1)=[S:2]
product: COC(=O)/[CH:1]=C(/C1CC1)[SH:2]
bonds: broken C1–H3; formed S2–H3
barrier: 2.62 ± 0.03 eV
reaction energy: -0.01 ± 0.03 eV

reactant: COC([CH2:1]C(=S)C1CC1)=[O:2]
product: CO/C(=[CH:1]\C(=S)C1CC1)[OH:2]
bonds: broken C1–H3; formed O2–H3
barrier: 2.80 ± 0.03 eV
reaction energy: 0.88 ± 0.03 eV

reactant: COC(=O)CC(=[S:1])[CH:2]1CC1
product: COC(=O)CC([SH:1])=[C:2]1CC1
bonds: broken C2–H3; formed S1–H3
barrier: 2.89 ± 0.03 eV
reaction energy: 0.61 ± 0.03 eV